Computed activation energies (electronic energies, gas phase)

Reactant: CC(=O)N1NO1
Product: CC(=O)[N+](=N)[O-]
Barrier: 98 ± 9 kJ/mol

Reactant: CC(=O)N1NO1
Product: CC(=O)/N=[NH+]/[O-]
Barrier: 117 ± 9 kJ/mol

Reactant: CC(=O)N1NO1
Product: CC(=O)/N=[NH+]\[O-]
Barrier: 119 ± 9 kJ/mol

Reactant: CC(=O)N1NO1
Product: CC(=O)[NH+]1[N-]O1
Barrier: 173 ± 2 kJ/mol